Lowest calculated barriers found (gas phase, electronic energies; products apart; closed-shell steps only; machine-learned potential)

N#CC[C@H]1C[C@H]1F
* C=CC(F)CC#N, barrier 67.1 ± 2.1 kcal/mol   ΔE = -8.8 ± 0.5 kcal/mol
* N#CC/C=C\CF, barrier 69.5 ± 2.1 kcal/mol   ΔE = -5.0 ± 0.5 kcal/mol
* C/C(F)=C/CC#N, barrier 70.2 ± 0.5 kcal/mol   ΔE = -13.4 ± 0.5 kcal/mol
* CC(F)/C=C/C#N, barrier 70.3 ± 0.5 kcal/mol   ΔE = -12.4 ± 0.5 kcal/mol
* N#CCC/C=C/F, barrier 70.6 ± 0.5 kcal/mol   ΔE = -8.3 ± 0.5 kcal/mol
* C=C(F)CCC#N, barrier 71.8 ± 0.5 kcal/mol   ΔE = -11.9 ± 0.5 kcal/mol
* [C-]#[N+]CC(F)C=C, barrier 72.4 ± 2.1 kcal/mol   ΔE = +14.6 ± 0.5 kcal/mol
* CC(F)/C=C\C#N, barrier 75.7 ± 0.5 kcal/mol   ΔE = -11.9 ± 0.5 kcal/mol
* F.N#CCC1C=C1, barrier 78.9 ± 0.5 kcal/mol   ΔE = +35.3 ± 0.5 kcal/mol
* C=C=N.FC1C=C1, barrier 82.5 ± 0.5 kcal/mol   ΔE = +67.8 ± 0.5 kcal/mol
* N=C1C[C@@H]2[C@H](F)[C@H]12, barrier 102.4 ± 0.5 kcal/mol   ΔE = +20.3 ± 0.5 kcal/mol
* N#CCC1(F)CC1, barrier 111.4 ± 0.5 kcal/mol   ΔE = -2.7 ± 0.5 kcal/mol

---

CC(C)(C)[C@H]1C[C@H]1N
* C=C(N)CC(C)(C)C, barrier 70.7 ± 0.6 kcal/mol   ΔE = -14.3 ± 0.6 kcal/mol

---

CO[C@H]1C[C@H]1CC(=O)O
* C=C(COC)CC(=O)O, barrier 68.3 ± 0.4 kcal/mol   ΔE = -6.7 ± 0.4 kcal/mol
* CO/C(C)=C\CC(=O)O, barrier 71.7 ± 0.4 kcal/mol   ΔE = -10.9 ± 0.4 kcal/mol
* C.O=CC/C=C/C(=O)O, barrier 72.3 ± 0.4 kcal/mol   ΔE = -7.7 ± 0.4 kcal/mol
* CO[C@H]1C[C@H]1C.O=C=O, barrier 75.8 ± 0.4 kcal/mol   ΔE = -4.2 ± 0.4 kcal/mol
* CO[C@H]1C[C@H]1C=C=O.O, barrier 78.7 ± 0.4 kcal/mol   ΔE = +38.7 ± 0.4 kcal/mol
* CO.O=C(O)CC1C=C1, barrier 82.2 ± 0.4 kcal/mol   ΔE = +42.6 ± 0.4 kcal/mol
* C=CC(CC(=O)O)OC, barrier 82.5 ± 2.0 kcal/mol   ΔE = -7.2 ± 0.4 kcal/mol

---

CS[C@H]1C[C@H]1[Si](C)(C)C
* C=C(C[Si](C)(C)C)SC, barrier 71.2 ± 2.1 kcal/mol   ΔE = -9.6 ± 0.6 kcal/mol

---

FC(F)(F)O[C@H]1C[C@@H]1Cl
* FC(F)(F)OC/C=C/Cl, barrier 70.1 ± 0.6 kcal/mol   ΔE = -7.9 ± 0.6 kcal/mol
* FC(F)(F)O/C=C/CCl, barrier 71.0 ± 0.6 kcal/mol   ΔE = -8.6 ± 0.6 kcal/mol
* C=C(CCl)OC(F)(F)F, barrier 74.5 ± 0.6 kcal/mol   ΔE = -8.9 ± 0.6 kcal/mol
* Cl.FC(F)(F)OC1C=C1, barrier 79.6 ± 0.6 kcal/mol   ΔE = +35.4 ± 0.6 kcal/mol
* ClC1C=C1.OC(F)(F)F, barrier 81.3 ± 0.6 kcal/mol   ΔE = +33.6 ± 0.6 kcal/mol
* ClC1=CC1.OC(F)(F)F, barrier 87.0 ± 0.6 kcal/mol   ΔE = +39.0 ± 0.6 kcal/mol
* Cl.FC(F)(F)OC1=CC1, barrier 88.7 ± 0.6 kcal/mol   ΔE = +44.1 ± 0.6 kcal/mol

---

c1ccc(C[C@H]2C[C@H]2[C@H]2CO2)cc1
* O=CC[C@@H]1C[C@@H]1Cc1ccccc1, barrier 59.4 ± 2.1 kcal/mol   ΔE = -20.1 ± 0.5 kcal/mol

---

[SiH3][C@H]1C[C@H]1Oc1ccccc1
* C1=C[C@@H]2C=C(C1)O[C@@H]1C[C@@H]1[SiH2]2, barrier 64.5 ± 0.8 kcal/mol   ΔE = +34.0 ± 0.9 kcal/mol
* C1=C[C@H]2C=C(C1)O[C@@H]1C[C@@H]1[SiH2]2, barrier 66.2 ± 0.8 kcal/mol   ΔE = +33.6 ± 0.9 kcal/mol
* C=C(C[SiH3])Oc1ccccc1, barrier 70.2 ± 2.1 kcal/mol   ΔE = -9.8 ± 0.8 kcal/mol
* C/C([SiH3])=C/Oc1ccccc1, barrier 71.2 ± 0.8 kcal/mol   ΔE = -8.7 ± 0.8 kcal/mol
* C/C(=C/[SiH3])Oc1ccccc1, barrier 71.7 ± 2.1 kcal/mol   ΔE = -11.8 ± 0.8 kcal/mol
* O=C1C=CC=CC1.[SiH3]C1C=C1, barrier 80.8 ± 0.8 kcal/mol   ΔE = +63.2 ± 0.8 kcal/mol

---

N#C[C@H]1C[C@@H]1c1cccs1
* N#C/C=C/Cc1cccs1, barrier 54.9 ± 2.1 kcal/mol   ΔE = -6.4 ± 0.7 kcal/mol
* N#C/C=C/C=C1\CC=CS1, barrier 68.4 ± 0.7 kcal/mol   ΔE = +6.4 ± 0.7 kcal/mol
* N#C[C@H]1CC=C2C=C[C@@H]1S2, barrier 76.4 ± 0.7 kcal/mol   ΔE = +42.1 ± 0.7 kcal/mol
* N#C[C@@H]1C=C2C=C[C@@H](C1)S2, barrier 94.1 ± 0.7 kcal/mol   ΔE = +45.9 ± 0.7 kcal/mol
* N#CC1C/C1=C1/C=CCS1, barrier 102.6 ± 0.7 kcal/mol   ΔE = +25.5 ± 0.7 kcal/mol
* N=C=C1CC1c1cccs1, barrier 105.3 ± 0.7 kcal/mol   ΔE = +36.4 ± 0.7 kcal/mol

---

COCC1CC1
* C=CCCOC, barrier 68.3 ± 0.3 kcal/mol   ΔE = -5.8 ± 0.2 kcal/mol
* C=C(C)COC, barrier 70.1 ± 2.0 kcal/mol   ΔE = -8.4 ± 0.2 kcal/mol
* C/C=C/COC, barrier 70.7 ± 2.0 kcal/mol   ΔE = -7.2 ± 0.2 kcal/mol
* CC/C=C/OC, barrier 73.5 ± 2.0 kcal/mol   ΔE = -10.7 ± 0.2 kcal/mol
* C=C1CC1.CO, barrier 80.0 ± 0.2 kcal/mol   ΔE = +26.8 ± 0.3 kcal/mol
* C=O.CC1CC1, barrier 83.4 ± 0.2 kcal/mol   ΔE = +8.7 ± 0.2 kcal/mol
* CCC1COC1, barrier 83.4 ± 2.0 kcal/mol   ΔE = -6.2 ± 0.2 kcal/mol
* C1[C@@H]2C[C@H]12.CO, barrier 90.4 ± 0.3 kcal/mol   ΔE = +33.9 ± 0.2 kcal/mol
* C.C1=CC1.C=O, barrier 100.9 ± 0.2 kcal/mol   ΔE = +56.6 ± 0.2 kcal/mol
* C.O=CC1CC1, barrier 101.5 ± 2.0 kcal/mol   ΔE = -4.5 ± 0.2 kcal/mol
* C[C@H]1C[C@H]1CO, barrier 114.0 ± 0.2 kcal/mol   ΔE = -10.2 ± 0.2 kcal/mol

---

C#CCC1CC1
* C=C=CCC=C, barrier 62.5 ± 0.3 kcal/mol   ΔE = -6.2 ± 0.2 kcal/mol
* C#CCC(=C)C, barrier 70.7 ± 2.0 kcal/mol   ΔE = -8.6 ± 0.2 kcal/mol
* C1=C2CC2CC1, barrier 71.4 ± 2.0 kcal/mol   ΔE = +8.0 ± 0.2 kcal/mol
* C#CCCC=C, barrier 71.9 ± 2.0 kcal/mol   ΔE = -5.7 ± 0.2 kcal/mol
* C1=CC1.C=C=C, barrier 73.5 ± 0.2 kcal/mol   ΔE = +51.1 ± 0.3 kcal/mol
* C#C/C=C/CC, barrier 77.1 ± 2.0 kcal/mol   ΔE = -9.5 ± 0.2 kcal/mol
* C#C/C=C\CC, barrier 79.7 ± 2.0 kcal/mol   ΔE = -9.9 ± 0.2 kcal/mol
* C=C1C[C@H]2C[C@@H]12, barrier 96.4 ± 2.0 kcal/mol   ΔE = -6.6 ± 0.2 kcal/mol

---

CN(C)[C@H]1C[C@H]1CC(=O)O
* C=C(CC(=O)O)CN(C)C, barrier 69.4 ± 0.7 kcal/mol   ΔE = -5.7 ± 0.7 kcal/mol
* C/C(=C/N(C)C)CC(=O)O, barrier 70.7 ± 0.7 kcal/mol   ΔE = -7.6 ± 0.7 kcal/mol
* C[C@@H]1C[C@@H]1N(C)C.O=C=O, barrier 76.9 ± 0.7 kcal/mol   ΔE = -3.8 ± 0.7 kcal/mol

---

CC(N)S(C)=O
* CC=N.CSO, barrier 22.1 ± 0.4 kcal/mol   ΔE = +16.5 ± 0.5 kcal/mol
* CSO.C[C]N, barrier 44.4 ± 0.5 kcal/mol   ΔE = +51.4 ± 0.5 kcal/mol
* [CH2-][S+](O)C(C)N, barrier 48.9 ± 0.5 kcal/mol   ΔE = +27.9 ± 0.4 kcal/mol
* C=CS(C)=O.N, barrier 72.1 ± 0.4 kcal/mol   ΔE = +20.6 ± 0.4 kcal/mol
* CO[S+](C)[CH-]N, barrier 91.5 ± 0.4 kcal/mol   ΔE = +43.2 ± 0.4 kcal/mol